Computed reactions and their energies (electronic energies, gas phase; products apart; closed-shell steps only; machine-learned potential, ±0.8 kcal/mol)

COC(=O)[CH2:3]/N=C(/CN)[O:1][CH3:2] → COC(=O)/[CH:3]=N/C(CN)=[O:1].[CH4:2] (loss of methane): broken O1–C2, C3–H4; formed C2–H4; ΔE = 0.9 kcal/mol

COC(=O)C/N=[C:2](/[CH2:1]N)[O:3]C → COC(=O)CN=[C:2]=[CH:1]N.C[OH:3] (loss of methanol): broken C1–H4, C2–O3; formed O3–H4; ΔE = 35.2 kcal/mol

COC(=O)C/N=[C:1](/CN)[O:2][CH3:3] → COC(=O)C/N=[CH:1]/CN.[O:2]=[CH2:3] (loss of formaldehyde): broken C1–O2, C3–H4; formed C1–H4; ΔE = 20.0 kcal/mol

---

CO/C(C)=[N:1]\[CH2:2][OH:3] → COC(C)=[NH:1].[CH2:2]=[O:3] (loss of formaldehyde): broken N1–C2, O3–H4; formed N1–H4; ΔE = 10.7 kcal/mol

C/C(=N/[CH2:3]O)[O:1][CH3:2] → CC(/N=[CH:3]/O)=[O:1].[CH4:2] (loss of methane): broken O1–C2, C3–H4; formed C2–H4; ΔE = -14.9 kcal/mol

C/C(=N/[CH2:3]O)[O:1][CH3:2] → CC(/N=[CH:3]\O)=[O:1].[CH4:2] (loss of methane): broken O1–C2, C3–H4; formed C2–H4; ΔE = -18.7 kcal/mol

C/[C:1](=N/CO)[O:2][CH3:3] → C/[CH:1]=N/CO.[O:2]=[CH2:3] (loss of formaldehyde): broken C1–O2, C3–H4; formed C1–H4; ΔE = 20.1 kcal/mol

---

COC(=O)[CH2:1]/C(=N\[CH2:2][Br:3])OC → COC(=O)/[CH:1]=C(\N=[CH2:2])OC.[BrH:3] (loss of hydrogen bromide): broken C1–H4, C2–Br3; formed Br3–H4; ΔE = 27.9 kcal/mol

CO/[C:1](C[C:3](OC)=[O:4])=N/[CH2:2]Br → CO[C@:1]1(/N=[CH:2]\Br)C[C@@:3]1(OC)[OH:4] (rearrangement): broken C2–H5; formed C1–C3, O4–H5; ΔE = 51.0 kcal/mol

CO/C(=N/[CH2:2]Br)[CH2:1][C:3](=O)OC → COC(/N=[CH:2]/Br)=[CH2:1].CO[CH:3]=O (fragmentation): broken C1–C3, C2–H4; formed C3–H4; ΔE = 34.8 kcal/mol

CO/C(C[C:2](=O)[O:3]C)=N/[CH2:1]Br → COC1=N[CH:1](Br)[C:2](=O)C1.C[OH:3] (loss of methanol): broken C1–H4, C2–O3; formed C1–C2, O3–H4; ΔE = 18.2 kcal/mol

CO/C(C[C:2](OC)=[O:3])=N/[CH2:1]Br → COC1=N[C@H:1](Br)[C@@:2](OC)([OH:3])C1 (rearrangement): broken C1–H4; formed C1–C2, O3–H4; ΔE = 6.5 kcal/mol

---

CC(C)C/C(=N\[CH2:3][N+:4](=O)[O-:5])[O:1][CH3:2] → CC(C)CC(N=[CH2:3])=[O:1].O=[N:4][O:5][CH3:2] (fragmentation): broken O1–C2, C3–N4; formed C2–O5; ΔE = 12.6 kcal/mol

CO/C(CC(C)C)=N/[CH2:1][N+](=O)[O-:2] → CO/C(CC(C)C)=N/[CH:1]=[N+](\[O-])[OH:2] ([1,3] hydrogen shift): broken C1–H3; formed O2–H3; ΔE = 8.4 kcal/mol

CO/[C:2](=N/C[N+](=[O:3])[O-:4])[CH2:1]C(C)C → CO[C:2]1=NCN([O:4][CH2:1]C(C)C)[O:3]1 (rearrangement): broken C1–C2; formed C1–O4, C2–O3; ΔE = 6.6 kcal/mol